Calculated reactions, lowest barriers found (gas phase, electronic energies; relative to separate molecules; products apart, ions in contact; closed-shell steps only; from a machine-learned potential)

Reactant: N[C@H]1CCC(=O)C2=C1[C@@H]2O
Product: NC1CCC(=O)C=C1C=O
Barrier: 26.6 ± 0.7 kcal/mol
Reaction energy: -54.2 ± 0.7 kcal/mol

Reactant: N[C@H]1CCC(=O)C2=C1[C@@H]2O
Product: NC1CCC(O)=C=C1C=O
Barrier: 38.3 ± 0.8 kcal/mol
Reaction energy: -6.5 ± 0.7 kcal/mol

Reactant: N[C@H]1CCC(=O)C2=C1[C@@H]2O
Product: OC1=C2[C@@H](O)[C@@]23N[C@H]3CC1
Barrier: 69.8 ± 0.7 kcal/mol
Reaction energy: 21.6 ± 0.7 kcal/mol

Reactant: N[C@H]1CCC(=O)C2=C1[C@@H]2O
Product: NC1=C2C(=C(O)CC1)C2O
Barrier: 71.7 ± 0.7 kcal/mol
Reaction energy: 8.2 ± 0.7 kcal/mol

Reactant: N[C@H]1CCC(=O)C2=C1[C@@H]2O
Product: NC1CCC(O)=C2C(O)=C21
Barrier: 81.1 ± 0.7 kcal/mol
Reaction energy: 23.8 ± 0.7 kcal/mol

Reactant: N[C@H]1CCC(=O)C2=C1[C@@H]2O
Product: N[C@@H](CC=C=O)C1=C[C@H]1O
Barrier: 91.2 ± 0.7 kcal/mol
Reaction energy: 14.5 ± 0.7 kcal/mol

---

Reactant: C=CCC1=CC(=O)OC1([O-])OO
Product: C=CC/C(=C/C(=O)[O-])C(=O)OO
Barrier: 1.9 ± 0.5 kcal/mol
Reaction energy: -0.9 ± 0.5 kcal/mol

Reactant: C=CCC1=CC(=O)OC1([O-])OO
Product: [CH2-]C(CC1=CC(=O)OC1=O)OO
Barrier: 38.8 ± 0.5 kcal/mol
Reaction energy: 29.7 ± 2.1 kcal/mol

Reactant: C=CCC1=CC(=O)OC1([O-])OO
Product: C=C=C.O=C1C=C=C([O-])O1.OO
Barrier: 86.3 ± 0.5 kcal/mol
Reaction energy: 54.9 ± 0.5 kcal/mol

---

Reactant: CSC1(OF)CN1
Product: C=NC(=O)SC.F
Barrier: 11.2 ± 2.1 kcal/mol
Reaction energy: -96.7 ± 0.5 kcal/mol

Reactant: CSC1(OF)CN1
Product: CSC(=O)NCF
Barrier: 17.3 ± 2.1 kcal/mol
Reaction energy: -119.6 ± 0.5 kcal/mol

Reactant: CSC1(OF)CN1
Product: CSC1=NC1.OF
Barrier: 50.7 ± 0.6 kcal/mol
Reaction energy: 21.5 ± 0.5 kcal/mol

Reactant: CSC1(OF)CN1
Product: CSC1(CF)NO1
Barrier: 63.2 ± 0.5 kcal/mol
Reaction energy: -47.0 ± 0.5 kcal/mol

---

Reactant: C=C(O)CC(CC)OC
Product: CCC(CC(C)=O)OC
Barrier: 56.9 ± 0.4 kcal/mol
Reaction energy: -12.1 ± 0.4 kcal/mol

Reactant: C=C(O)CC(CC)OC
Product: C/C=C\OC.C=C(C)O
Barrier: 60.8 ± 0.4 kcal/mol
Reaction energy: 20.8 ± 0.4 kcal/mol

Reactant: C=C(O)CC(CC)OC
Product: C=C=CC(CC)OC.O
Barrier: 86.3 ± 0.4 kcal/mol
Reaction energy: 27.9 ± 0.4 kcal/mol

Reactant: C=C(O)CC(CC)OC
Product: CO[C@H]1CC[C@](C)(O)C1
Barrier: 119.2 ± 0.4 kcal/mol
Reaction energy: -14.6 ± 0.4 kcal/mol

---

Reactant: C/C=N/OC(=O)F
Product: CC#N.O=C(O)F
Barrier: 30.6 ± 0.5 kcal/mol
Reaction energy: -35.2 ± 0.5 kcal/mol

Reactant: C/C=N/OC(=O)F
Product: C[C@H]1O[C@]2(F)ON12
Barrier: 65.3 ± 0.5 kcal/mol
Reaction energy: 42.2 ± 0.5 kcal/mol

Reactant: C/C=N/OC(=O)F
Product: C=CNOC(=O)F
Barrier: 69.8 ± 0.5 kcal/mol
Reaction energy: 12.8 ± 0.5 kcal/mol

---

Reactant: N=C1CC=CO1.[C-]1=CCC=[NH+]1
Product: N=C1C[C@H]2[C@@H](O1)[C@H]1C[C@@H]2[C]N1
Barrier: 9.0 ± 0.8 kcal/mol
Reaction energy: -54.7 ± 0.8 kcal/mol

Reactant: N=C1CC=CO1.[C-]1=CCC=[NH+]1
Product: N=C1CCC(C2=CCC=N2)O1
Barrier: 12.7 ± 0.8 kcal/mol
Reaction energy: -81.8 ± 0.8 kcal/mol